Reactions found by calculation (electronic energies, gas phase; products apart; closed-shell steps only; from a machine-learned potential)

CC([C:2]#C[NH:1]C)[C:3]#[N:4]>>CC1[C:2](=C=[N:1]C)[C:3]1=[NH:4]
broken N1–H5; formed C2–C3, N4–H5
Ea = 2.31 ± 0.02 eV, reaction energy 1.15 ± 0.03 eV

CC(C#N)[C:2]#CN[CH3:1]>>CC(C#N)/[CH:2]=[C-]/[NH+]=[CH2:1]
broken C1–H3; formed C2–H3
Ea = 2.62 ± 0.02 eV, reaction energy 1.11 ± 0.02 eV

CNC#C[CH:1](C)[C:2]#[N:3]>>CNC#C[C:1]1(C)[CH:2]=[N:3]1
broken C1–H4; formed C1–N3, C2–H4
Ea = 3.23 ± 0.09 eV, reaction energy 1.70 ± 0.02 eV

* * *

C1OC(=[CH2:1])[CH:2]1[NH:3][NH2:4]>>C1OC([CH3:1])=[CH:2]1.[NH:3]=[NH:4]
broken C2–N3, N4–H5; formed C1–H5
Ea = 2.19 ± 0.02 eV, reaction energy 0.94 ± 0.02 eV

NNC1C(=[CH2:1])[O:2][CH2:3]1>>NNC1C(=[O:2])[CH2:1][CH2:3]1
broken O2–C3; formed C1–C3
Ea = 2.46 ± 0.09 eV, reaction energy -0.80 ± 0.02 eV

C=[C:1]1[O:2][CH2:3][CH:4]1NN>>C=[C:1]=[O:2].NN[CH:4]=[CH2:3]
broken C1–C4, O2–C3
Ea = 2.81 ± 0.02 eV, reaction energy 0.12 ± 0.02 eV

C=C1OC[CH:1]1[NH:2][NH2:3]>>C=C1OC[C:1]1=[NH:2].[NH3:3]
broken C1–H4, N2–N3; formed N3–H4
Ea = 2.86 ± 0.02 eV, reaction energy -0.53 ± 0.02 eV